[1,2] shift of a group, calculated barrier (electronic energies, gas phase; closed-shell steps only; from a machine-learned potential)

(barrier; eV)
- CCC1=CC/1=N\ON → CCC1=CC/1=N\[NH2+][O-]: 1.04 ± 0.09
- O=C1PON=CC1CCl → O=C1C(CCl)C=N[PH]1=O: 1.62 ± 0.09
- CN1C2=C1[SiH2]CSC2 → C[N+]12[C-]=C1CSC[SiH2]2: 0.89 ± 0.02
- O=NC1=C=C(N=O)C12CC2 → O=NC1=C(C#[N+][O-])C12CC2: 0.50 ± 0.09
- C[C@@H]1SS[C@@H]1N → CC1C(N)S1=S: 1.13 ± 0.02
- C=CC1(C)COCNO1 → C=CC1(C)COC[NH+]1[O-]: 2.21 ± 0.09